[R]CC(=O)OC(=O)CS: computed barriers for 5 substituents R (electronic energies, gas phase; lowest routes found; machine-learned potential, ±0.7 kcal/mol)

R = carboxymethyl: O=C(O)CCC(=O)OC(=O)CS → O=C(O)CS.O=C=CCC(=O)O

barrier, kcal/mol
CC(=O)OC(=O)CS → C=C=O.O=C(O)CS: 39.4
C#CCC(=O)OC(=O)CS → C#CC=C=O.O=C(O)CS: 34.6
CC(=O)CCC(=O)OC(=O)CS → CC(=O)CC=C=O.O=C(O)CS: 41.3
O=C(CS)OC(=O)CCCl → O=C(O)CS.O=C=CCCl: 38.6
O=C(O)CCC(=O)OC(=O)CS → O=C(O)CS.O=C=CCC(=O)O: 42.9